Calculated reaction path (electronic energies, gas phase; ±3 kJ/mol)

C[C@@H]1CCC[C@H]1C=O → C=CCCC/C=C/O

Reactant (Å):
C -0.823 1.974 -0.106
C -0.321 0.575 -0.410
C -1.373 -0.526 -0.319
C -0.551 -1.814 -0.332
C 0.762 -1.457 0.402
C 0.754 0.076 0.575
C 2.078 0.707 0.274
O 2.625 1.541 0.955
H -1.278 2.005 0.886
H -1.574 2.286 -0.831
H -0.013 2.703 -0.123
H 0.107 0.553 -1.420
H -1.907 -0.422 0.629
H -2.107 -0.476 -1.122
H -0.336 -2.100 -1.362
H -1.070 -2.651 0.132
H 1.630 -1.774 -0.179
H 0.837 -1.947 1.370
H 0.465 0.363 1.588
H 2.542 0.368 -0.676

Transition state (Å), 246 kJ/mol above it:
C -0.679 2.007 -0.229
C -0.543 0.664 -0.597
C -1.404 -0.495 -0.173
C -0.605 -1.793 -0.280
C 0.781 -1.601 0.391
C 0.935 -0.158 0.747
C 1.876 0.723 0.276
O 1.765 1.983 0.554
H -1.371 2.248 0.571
H -0.587 2.753 -1.009
H 0.616 2.201 0.301
H -0.037 0.483 -1.543
H -1.779 -0.332 0.839
H -2.275 -0.536 -0.833
H -0.468 -2.026 -1.337
H -1.153 -2.627 0.157
H 1.580 -1.913 -0.282
H 0.856 -2.217 1.287
H 0.360 0.195 1.595
H 2.579 0.421 -0.503

Product (Å), at 118 kJ/mol:
C -2.105 1.691 0.056
C -1.582 0.743 -0.718
C -1.638 -0.726 -0.433
C -0.299 -1.457 -0.546
C 0.696 -1.168 0.585
C 1.359 0.174 0.519
C 2.673 0.312 0.355
O 3.358 1.489 0.285
H -2.598 1.445 0.989
H -2.060 2.735 -0.221
H 2.733 2.211 0.382
H -1.094 1.031 -1.645
H -2.067 -0.888 0.559
H -2.327 -1.180 -1.151
H 0.170 -1.217 -1.503
H -0.500 -2.529 -0.555
H 1.473 -1.935 0.569
H 0.173 -1.279 1.540
H 0.739 1.060 0.606
H 3.342 -0.533 0.262

Bond lengths, start to saddle to product (Å; atoms in order): C1–H11 1.09, 1.41, 4.88; C2–C6 1.54, 2.16, 3.24; O8–H11 3.08, 1.20, 0.96


CC1=C(O)C1(O)C(=O)Cl → CC(=C=O)/C(O)=C(\O)Cl

Reactant (Å):
C -0.599 0.069 2.025
C -0.579 0.034 0.550
C -1.108 -0.080 -0.628
O -2.202 -0.255 -1.368
C 0.312 0.252 -0.654
O 0.703 1.535 -1.054
C 1.299 -0.838 -0.973
O 1.061 -1.967 -1.231
Cl 3.015 -0.291 -0.820
H -0.258 1.038 2.386
H 0.058 -0.697 2.435
H -1.607 -0.105 2.394
H -1.947 -0.276 -2.294
H 1.626 1.663 -0.813

Transition state (Å), 107 kJ/mol above it:
C -0.728 0.162 1.976
C -0.541 0.040 0.508
C -1.206 -0.105 -0.585
O -1.704 -0.569 -1.660
C 0.606 0.317 -0.370
O 1.117 1.591 -0.456
C 1.095 -0.662 -1.278
O 0.522 -1.697 -1.620
Cl 2.600 -0.238 -2.088
H -0.512 1.174 2.317
H -0.047 -0.521 2.482
H -1.749 -0.086 2.250
H -0.983 -1.238 -1.948
H 1.304 1.910 0.430

Product (Å), at -52 kJ/mol:
C -0.820 0.258 1.804
C -0.658 0.160 0.306
C -1.674 -0.173 -0.469
O -2.564 -0.475 -1.149
C 0.648 0.349 -0.338
O 1.378 1.451 0.025
C 1.180 -0.531 -1.196
O 0.607 -1.741 -1.432
Cl 2.676 -0.239 -1.996
H -0.526 1.242 2.169
H -0.194 -0.484 2.299
H -1.854 0.087 2.095
H 0.812 -2.002 -2.333
H 0.765 2.176 0.173

Bond lengths, start to saddle to product (Å; atoms in order): C3–C5 1.46, 1.87, 2.38; O4–H13 0.96, 1.03, 3.89; O8–H13 3.61, 1.61, 0.96


C=C(N)C1=CC(N)C1=C → C=C=C(/C=C\N)C(=C)N (ring opening)

Reactant (Å):
C -1.019 -2.246 0.968
C -0.936 -1.517 -0.157
N -1.617 -1.828 -1.339
C -0.040 -0.375 -0.259
C 0.422 0.354 -1.305
C 1.320 1.231 -0.429
N 1.148 2.665 -0.351
C 0.704 0.433 0.727
C 0.757 0.579 2.048
H -1.677 -3.100 1.039
H -0.389 -2.015 1.810
H -2.366 -2.489 -1.212
H -1.934 -1.014 -1.844
H 0.260 0.309 -2.373
H 2.382 1.018 -0.567
H 1.499 3.119 -1.183
H 0.167 2.897 -0.263
H 1.376 1.353 2.478
H 0.179 -0.042 2.716

Transition state (Å), 194 kJ/mol above it:
C -1.605 -1.801 1.021
C -1.152 -1.253 -0.118
N -1.708 -1.493 -1.379
C 0.041 -0.409 -0.147
C 0.757 0.094 -1.240
C 1.431 1.260 -0.782
N 0.881 2.489 -0.316
C 0.739 0.154 0.907
C 1.313 0.131 2.092
H -2.500 -2.406 1.039
H -1.065 -1.652 1.943
H -2.620 -1.919 -1.348
H -1.698 -0.685 -1.982
H 0.998 -0.442 -2.152
H 2.430 1.443 -1.177
H 0.920 3.192 -1.043
H -0.067 2.387 0.014
H 1.759 1.026 2.505
H 1.383 -0.786 2.667

Product (Å), at 7 kJ/mol:
C -1.390 -2.212 0.724
C -1.135 -1.261 -0.183
N -1.800 -1.169 -1.412
C -0.048 -0.256 -0.004
C 0.759 0.068 -1.181
C 1.679 1.047 -1.287
N 2.101 1.898 -0.295
C 0.095 0.278 1.197
C 0.208 0.778 2.401
H -2.203 -2.912 0.588
H -0.771 -2.305 1.601
H -2.648 -1.710 -1.450
H -1.954 -0.222 -1.721
H 0.594 -0.552 -2.049
H 2.196 1.170 -2.229
H 2.497 2.771 -0.587
H 1.552 1.938 0.547
H -0.316 1.683 2.688
H 0.820 0.298 3.154

Changing bonds at start, saddle and product (Å; atoms numbered as listed): C6–C8 1.53, 2.13, 3.05